Calculated barriers for different R in [R]C#C with 1-methoxybutadiene ([4+2] cycloaddition) (electronic energies, gas phase; relative to separate molecules; lowest routes found; ±0.6 kcal/mol)

R = amino: C#CN.C=C/C=C/OC → COC1C=CCC(N)=C1

barrier, kcal/mol
C#CC#N.C=C/C=C/OC → COC1C=CCC(C#N)=C1: 20.2
C#CBr.C=C/C=C/OC → COC1C=CCC(Br)=C1: 23.4
C#CO.C=C/C=C/OC → COC1C=CCC(O)=C1: 23.8
C#CN.C=C/C=C/OC → COC1C=CCC(N)=C1: 24.3
C#CCN.C=C/C=C\OC → COC1C=CCC(CN)=C1: 27.1